Loss of ammonia, calculated reaction energy and barrier (gas phase, electronic energies; products apart; closed-shell steps only; from a machine-learned potential, ±3 kJ/mol)

(reaction energy, barrier; kJ/mol)
- C#C/C(CN)=C(\O)F → C#CC(=C)C(=O)F.N: -13, 206
- NNC(N)(O)CC(=O)O → N.NNC(=O)CC(=O)O: -13, 164
- NCC(Cl)CCl → C=C(Cl)CCl.N: 71, 282
- NC(=O)CC(Cl)c1cccs1 → N.O=C=CC(Cl)c1cccs1: 170, 336
- N[C@@](O)(S)N1C[C@@H](O)B1CO → N.O=C(S)N1CC(O)B1CO: -18, 167
- N[C@@H](F)CN[C@@H](N)O → N.NC(F)C/N=C/O: 37, 238